Easiest computed reactions found for C=C/C=C/C(F)F, by partner (gas phase, no zero-point energy; relative to separate molecules; closed-shell steps only; ±3 kJ/mol)

barrier and reaction energy in kJ/mol
methanol → C=CCC(OC)C(F)F   233   -50
trimethylamine → C/C=C\C(CN(C)C)C(F)F   166   -94
boron trifluoride → FB(F)CC(F)/C=C/C(F)F   159   86
water → C=CC(O)CC(F)F   237   -40
formonitrile oxide → C=C[C@H]1ON=C[C@@H]1C(F)F   65   -172
cyclopentadiene → FC(F)/C=C/[C@H]1C[C@H]2C=C[C@@H]1C2   71   -105
furan → C=C[C@H]1[C@H](C(F)F)[C@H]2C=C[C@@H]1O2   101   -46
hydrogen fluoride → CC(F)/C=C/C(F)F   208   -49
ozone → C=C[C@H]1OOO[C@@H]1C(F)F   22   -210
pyridine → FC(F)[C@H]1C=CC[C@H]2C=CC=N[C@H]21   152   -52
methanethiol → CSC/C=C\CC(F)F   140   -82
1,3-butadiene → C=C[C@H]1CCC=C[C@H]1C(F)F   95   -160
dimethylamine → C=CC(CC(F)F)N(C)C   168   -62